Calculated reaction energies (gas phase, no zero-point energy; reactants and products apart; ±0.7 kcal/mol)

CCN(CC)C(C)(O)Br
- CC(=O)Br.CCNCC: ΔE = +10 kcal/mol
- C=C.CCNC(C)(O)Br: ΔE = +20 kcal/mol
- C.CCN(CC)C(=O)Br: ΔE = -3 kcal/mol


CS(=O)C(C=O)CC(N)=O
- C=S=O.NC(=O)C/C=C\O: ΔE = +19 kcal/mol
- C[S+](O)/C(=C/[O-])CC(N)=O: ΔE = +5 kcal/mol
- CS(=O)C(C=O)CC(=N)O: ΔE = +14 kcal/mol
- [CH2-][S+]1OC(N)(O)CC1C=O: ΔE = +34 kcal/mol
- [CH2-][S+](O)C(C=O)CC(N)=O: ΔE = +28 kcal/mol
- CS(=O)C1CC(=N)OC1O: ΔE = +7 kcal/mol


NCC(=O)OO.c1cc[nH]c1
- N=C/C=C\C=O.NCC(=O)O: ΔE = -38 kcal/mol
- NCC(=O)O.[O-][NH+]1C=CC=C1: ΔE = +21 kcal/mol
- NCC(=O)OOC1CC=CN1: ΔE = +4 kcal/mol